Calculated reactions, lowest barriers found (gas phase, electronic energies; relative to separate molecules; products apart, ions in contact; closed-shell steps only; from a machine-learned potential)

NOC1=C=C(O)NCO1

| product | reaction energy (kJ/mol) | barrier (kJ/mol) | kind |
|---|---|---|---|
| NC1=C(O)NCOC1=O | -389 ± 3 | 146 ± 9 | [1,3] shift of a group |
| C=O.N=C(O)C#CON | 115 ± 3 | 154 ± 3 | retro-[4+2] cycloaddition |
| NCOC(=C=C=O)ON | -27 ± 3 | 240 ± 3 |  |
| NOC1=C=C=NCO1.O | 207 ± 3 | 265 ± 3 | loss of water |
| NOC#C/C(O)=N\CO | 48 ± 3 | 302 ± 3 |  |

BN1CC/C1=C\C

| product | reaction energy (kJ/mol) | barrier (kJ/mol) | kind |
|---|---|---|---|
| [BH3-][N+]1=CC/C1=C\C | 130 ± 2 | 258 ± 2 | [1,3] hydrogen shift |

N#Cc1ccco1.SC1=CS1

| product | reaction energy (kJ/mol) | barrier (kJ/mol) | kind |
|---|---|---|---|
| N#CC1(SC=C=S)C=CCO1 | -122 ± 3 | 67 ± 3 |  |
| N=C(c1ccco1)C1SC1=S | -186 ± 3 | 70 ± 3 | addition |
| N#CC1=[O+]CC=C1.S=C=C[S-] | 24 ± 9 | 103 ± 9 |  |
| S=C1SC1/N=C/c1ccco1 | -163 ± 3 | 109 ± 3 | addition |

CCC1=CSC1N

| product | reaction energy (kJ/mol) | barrier (kJ/mol) | kind |
|---|---|---|---|
| CC/C(C=S)=C\N | -49 ± 2 | 45 ± 2 | ring opening |
| CC/C(C=S)=C/N | -55 ± 2 | 102 ± 2 | ring opening |
| CCC(C=N)C=S | 3 ± 2 | 222 ± 2 |  |
| C#CCC.NC=S | 98 ± 2 | 297 ± 2 | retro-[2+2] cycloaddition |

CC(F)(/C=C/S)CS

| product | reaction energy (kJ/mol) | barrier (kJ/mol) | kind |
|---|---|---|---|
| C/C(F)=C\CS.C=S | 123 ± 2 | 197 ± 2 |  |
| C/C(F)=C/CS.C=S | 118 ± 2 | 200 ± 2 |  |
| C[C@]1(F)CS[C@@H](S)C1 | -73 ± 2 | 207 ± 9 |  |
| C=C(/C=C/S)CS.F | 56 ± 2 | 244 ± 2 | loss of hydrogen fluoride |
| CC(/C=C/S)=C\S.F | 40 ± 2 | 251 ± 2 | loss of hydrogen fluoride |
| C/C(=C\C=S)CS.F | 38 ± 2 | 255 ± 3 | loss of hydrogen fluoride |
| C[C@]1(F)CS[C@@H]1CS | -19 ± 2 | 279 ± 3 |  |
| CCC(F)(S)/C=C/S | 5 ± 2 | 399 ± 3 |  |

C=C1N=N1.S/C=N\CCCl

| product | reaction energy (kJ/mol) | barrier (kJ/mol) | kind |
|---|---|---|---|
| CC1(N(C=S)CCCl)N=N1 | -212 ± 3 | 128 ± 3 | addition |
| C=C1NN1N(C=S)CCCl | -41 ± 3 | 138 ± 3 | addition |
| CC1=NN1S/C=N\CCCl | -88 ± 3 | 141 ± 3 | addition |
| SC1N(CCCl)CC2=NN21 | -41 ± 3 | 165 ± 9 | [4+2] cycloaddition |